Loss of ethylene: 12 computed examples (gas phase, electronic energies; products apart; closed-shell steps only; from a machine-learned potential)

(barrier, reaction energy; kJ/mol)
CCOC#C/C(C)=C/N | C/C(C=C=O)=C\N.C=C | 141 ± 3 | -38 ± 3
CCC(CF)(N=O)OC | C=C.CO/C(CF)=N\O | 198 ± 3 | +40 ± 3
C=C1CCN=C(OCC)C1 | C=C.C=C1CCNC(=O)C1 | 207 ± 3 | +40 ± 3
CCN1C=C(CN)C1 | C=C.NCC1C=NC1 | 231 ± 2 | +68 ± 2
C=CS/C(=N\C)C(C)S | C=C.C=NC(=S)C(C)S | 242 ± 9 | +87 ± 3
C=C(O)C(C)(CC)C(=O)CC | C=C.C=C(O)/C(C)=C(\O)CC | 243 ± 2 | +137 ± 2
CCN(C)/C(=C/N)CO | C/N=C(/CN)CO.C=C | 246 ± 3 | +79 ± 3
CC(=O)C1(C)CCN1N=S | C=C.CC(=O)C1(C)N=NS1 | 277 ± 3 | +87 ± 3
CCN1CCCC1(C)C | C=C.CC1(C)CCCN1 | 283 ± 3 | +92 ± 3
CCN1C=C(CN)C1 | C=C.NCC1=CNC1 | 305 ± 2 | +98 ± 2
CCSCC(=O)SC | C=C.CSC(=O)CS | 330 ± 3 | +111 ± 2
CCN1N=C(C)C1Br | C=C.CC1=NNC1Br | 337 ± 2 | +109 ± 2